Calculated relative energies of isomers, kJ/mol (gas phase, electronic energies; best shapes found; from a machine-learned potential, ±3 kJ/mol)

| isomer | energy |
|---|---|
| OC(=C\F)/C=C1/CCC=N1 | 0 |
| N=C(C=C=O)CC/C=C/F | 53 |
| O=C1C=C2CC[C@H](N2)[C@@H]1F | 85 |
| OC1=CC2=CC[C@H](N2)[C@@H]1F | 155 |
| [O-]C1=CC2=CC[C@H]([NH2+]2)[C@@H]1F | 260 |

---

| isomer | energy |
|---|---|
| COC1CCCCC(=O)C1 | 0 |
| CCCCC(C=C=O)OC | 98 |
| COC(C)CCCC=C=O | 99 |
| C=CCCC(CC=O)OC | 107 |
| C=CCC(CC(=C)O)OC | 121 |

---

| isomer | energy |
|---|---|
| C/C(=N/NC=N)C(N)=O | 0 |
| C/C(=N/N=C\N)C(=N)O | 32 |
| C/C(=N/NC=N)C(=N)O | 59 |
| C[C@]1(N2N[C@@H]2N)NC1=O | 241 |

---

| isomer | energy |
|---|---|
| C=CCC/C(OC(C)=O)=[S+]/C | 0 |
| C=C1O/C(=[S+]\C)CCC(C)O1 | 23 |
| C/C=[O+]/C/C=C/CC(=O)SC | 42 |
| C=CC/[O+]=C(/C)OC(=C)SC | 94 |